Lowest calculated barriers found (electronic energies, gas phase; reactants and products apart; from a machine-learned potential)

N=CC1=C(Br)[C@H](N)CC[C@H]1Cl
- Cl.N=CC1=CCCC(N)=C1Br: barrier 2.03 ± 0.03 eV   energy change 0.53 ± 0.03 eV  (loss of hydrogen chloride)
- N.N=CC1=C(Cl)CCC=C1Br: barrier 2.60 ± 0.03 eV   energy change 0.86 ± 0.03 eV  (loss of ammonia)
- N=C[C@@H]1[C@H](Cl)CC[C@H]2N[C@]21Br: barrier 3.18 ± 0.03 eV   energy change 0.72 ± 0.03 eV
- N=CCCC(Cl)/C(C=N)=C/Br: barrier 3.59 ± 0.03 eV   energy change 0.92 ± 0.03 eV
- CC/C(Cl)=C(C=N)\C(Br)=C\N: barrier 4.52 ± 0.09 eV   energy change 0.66 ± 0.03 eV
- C#N.N[C@@H]1CC[C@@H](Cl)C=C1Br: barrier 4.52 ± 0.04 eV   energy change 0.55 ± 0.03 eV  (loss of hydrogen cyanide)

---

C=C1CC=C(C)C1(N)ON
- CC1=CCC(C)=C1N.N=O: barrier 1.59 ± 0.03 eV   energy change 0.92 ± 0.03 eV
- C=C1CCC(C)=C1N.N=O: barrier 1.64 ± 0.03 eV   energy change 0.95 ± 0.03 eV
- C=C1CC[C@]2(C)N[C@]12ON: barrier 3.64 ± 0.03 eV   energy change 0.50 ± 0.03 eV
- C=CC/C=C(/C)C(=N)ON: barrier 3.78 ± 0.03 eV   energy change 0.33 ± 0.03 eV

---

C=C=C(C)C(O)([SiH3])CC(C)C
- C=C[C@]1(C)[SiH2][C@]1(O)CC(C)C: barrier 1.95 ± 0.04 eV   energy change -0.04 ± 0.03 eV
- C=C[C@]1(C)O[C@]1([SiH3])CC(C)C: barrier 2.92 ± 0.03 eV   energy change -0.16 ± 0.03 eV
- C=C=CC.CC(C)CC(=O)[SiH3]: barrier 3.56 ± 0.03 eV   energy change 0.61 ± 0.03 eV
- C=C=C(C)C(=O)[SiH3].CC(C)C: barrier 3.81 ± 0.03 eV   energy change 0.31 ± 0.03 eV

---

C=C1NC1CO.N=C(Cl)C1CN1
- N[C@](Cl)(CC1=N[C@H]1CO)[C@H]1CN1: barrier 1.43 ± 0.04 eV   energy change -0.98 ± 0.04 eV  (addition)
- OC[C@H]1N=C1CN[C@H](Cl)[C@@H]1CN1: barrier 2.07 ± 0.04 eV   energy change -0.58 ± 0.04 eV  (addition)
- C1CN1.C=C1NC1COC(=N)Cl: barrier 4.18 ± 0.04 eV   energy change 0.25 ± 0.04 eV